[4+2] cycloaddition, calculated barrier (electronic energies, gas phase; relative to separate molecules; from a machine-learned potential)

(barrier; kcal/mol)
CC1(Br)C=CO1.N=C(F)C#CS | C[C@]1(Br)O[C@@H]2NC(F)=C=C(S)[C@@H]21 | 24.1 ± 0.8
CC(=O)C(C)=O.O=C(F)c1nccs1 | CC(=O)[C@]1(C)O[C@]2(C(=O)F)N=C[C@H]1S2 | 36.6 ± 1.0
C=C(N)N1CP1.C=NC(=C)CN | NCC1=NCCC(N)(N2CP2)C1 | 16.9 ± 0.9
NC1C=C1C=O.O=C1ON(F)C2=C1C2 | N[C@H]1C2=CO[C@@]3(O[C@H]21)ON(F)C1=C3C1 | 27.5 ± 1.0
C/N=C(/Cl)C#N.C=C(C)CS | CN1CC(C)(CS)N=C=C1Cl | 48.7 ± 2.1
N=C1C=CC1Br.N=C1CC=C1Cl | N=C1C[C@H]2NC3=C[C@H]([C@@H]3Br)[C@@]12Cl | 41.4 ± 0.8